Partners for Nc1ccc(CC(=O)Cl)cc1: lowest computed barriers found (electronic energies, gas phase; reactants and products apart; ±1 kcal/mol)

dimethylborane: CB(C)OC(Cl)Cc1ccc(N)cc1, barrier 7.3 kcal/mol, ΔE -48.1 kcal/mol
ammonia: Cl.NC(=O)Cc1ccc(N)cc1, barrier 10.7 kcal/mol, ΔE -10.3 kcal/mol
hydroxylamine: Cl.NOC(=O)Cc1ccc(N)cc1, barrier 19.0 kcal/mol, ΔE -10.7 kcal/mol
phosphaethene: NC1=C[C@H]2PC[C@@H]1C=C2CC(=O)Cl, barrier 20.5 kcal/mol, ΔE -8.8 kcal/mol
hydrazine: NNC(O)(Cl)Cc1ccc(N)cc1, barrier 28.7 kcal/mol, ΔE -11.0 kcal/mol
cyclopentadiene: NC1=CC=C(CC(=O)Cl)[C@H]2[C@@H]1[C@H]1C=C[C@@H]2C1, barrier 31.6 kcal/mol, ΔE +1.5 kcal/mol
hydrogen chloride: NC1=C[C@H](Cl)[C@@H](CC(=O)Cl)C=C1, barrier 36.4 kcal/mol, ΔE +14.3 kcal/mol
furan: N[C@@]12C=C[C@@](CC(=O)Cl)(C=C1)[C@H]1C=CO[C@H]12, barrier 42.1 kcal/mol, ΔE +17.8 kcal/mol
acetic acid: C=C(O)OC(O)(Cl)Cc1ccc(N)cc1, barrier 43.2 kcal/mol, ΔE +23.9 kcal/mol